Computed reactions, easiest found (gas phase, electronic energies; reactants and products apart)

reaction, barrier, reaction energy (kcal/mol)
C#CN1OC1N.C=C(Cl)C(C)C >> CC(C)[C@@]1(Cl)C[C@@H]1C#N.NC=O  17.5 ± 2.2  -100.3 ± 0.8
C#CN1OC1N.C=C(Cl)C(C)C >> CC(C)[C@@]1(Cl)C=C=N[C@H](N)OC1  21.9 ± 0.9  -72.9 ± 0.8
N/C=C/SC=O.NP1C/C1=N/O >> NP(C/C=N/O)N/C=C/SC=O  29.3 ± 0.8  -45.9 ± 0.8
N/C=C/SC=O.NP1C/C1=N/O >> N/C=C/SC(O)N(O)C1=P(N)=C1  34.3 ± 0.8  1.3 ± 0.8
N/C=C/SC=O.NP1C/C1=N/O >> NC(CSC=O)O/N=C1/CP1N  39.7 ± 0.8  -20.3 ± 0.8
N/C=C/SC=O.NP1C/C1=N/O >> NCC(O/N=C1/CP1N)SC=O  54.2 ± 0.9  -11.8 ± 0.8
N/C=C/SC=O.NP1C/C1=N/O >> NCC(NP1C/C1=N/O)SC=O  68.4 ± 0.8  -13.8 ± 0.8